Calculated reactions and barriers (gas phase, no zero-point energy; products apart, ions in contact; closed-shell steps only)

CC(=[C:1]=O)[C@@H:2]1[O:3][C@H:4]1CCN → C/C([CH:1]=O)=[CH:2]/[C:4](CCN)=[O:3] (rearrangement): broken C2–O3, C4–H5; formed C1–H5; activation energy 35.4 ± 0.7 kcal/mol; ΔE -27.4 ± 0.7 kcal/mol

* * *

CC[C@@](C)(C=N)[C@H:1](N)[Br:2] → CCC(C)(C=N)[CH:1]=[NH2+].[Br-:2] (dissociation): broken C1–Br2; activation energy 20.1 ± 0.6 kcal/mol; ΔE 11.7 ± 0.7 kcal/mol

CC[C@:1](C)([C@H](N)Br)[CH:2]=[NH:3] → CC[C@H:1](C)[C@H](N)Br.[CH:2]#[N:3] (loss of hydrogen cyanide): broken C1–C2, N3–H4; formed C1–H4; activation energy 99.3 ± 0.7 kcal/mol; ΔE 8.1 ± 0.6 kcal/mol

CC[C@@:1](C)(C=N)[C@@H:2](Br)[NH2:3] → Br[CH:2]=[NH:3].CC[CH:1](C)C=N (fragmentation): broken C1–C2, N3–H4; formed C1–H4; activation energy 104.8 ± 0.6 kcal/mol; ΔE 20.9 ± 0.6 kcal/mol

* * *

C1N[CH:2]([CH3:1])[CH2:3]C1=[NH:4] → C(N[CH:2]=[CH2:1])C(=[CH2:3])[NH2:4] (rearrangement): broken C1–H5, C2–C3; formed N4–H5; activation energy 68.1 ± 0.6 kcal/mol; ΔE 16.5 ± 0.5 kcal/mol

CC1CC(=[NH:1])[CH2:2]N1 → CC1CC([NH2:1])=[CH:2]N1 ([1,3] hydrogen shift): broken C2–H3; formed N1–H3; activation energy 75.6 ± 0.5 kcal/mol; ΔE 2.8 ± 0.5 kcal/mol

CC1C[C:1](=[NH:2])C[NH:3]1 → C[C@H]1C[C@:1]2([NH2:2])C[N:3]12 (rearrangement): broken N3–H4; formed C1–N3, N2–H4; activation energy 84.8 ± 0.5 kcal/mol; ΔE 30.3 ± 0.5 kcal/mol

C[CH:1]1CC(=[NH:2])[CH2:3][NH:4]1 → C[C:1](CC([NH2:2])=[CH2:3])=[NH:4] (rearrangement): broken C1–H5, C3–N4; formed N2–H5; activation energy 85.8 ± 2.1 kcal/mol; ΔE 2.8 ± 0.5 kcal/mol

CC1NC[C:2](=[NH:3])[CH2:1]1 → CC(NC[C:2]#[N:3])[CH3:1] (rearrangement): broken C1–C2, N3–H4; formed C1–H4; activation energy 94.7 ± 0.6 kcal/mol; ΔE -0.4 ± 0.5 kcal/mol

* * *

F/C(=N/[C@H:2]1[C@@H]2C[C@@H:3]21)[OH:1] → FC(/N=[CH:2]/C1C[CH2:3]1)=[O:1] (rearrangement): broken O1–H4, C2–C3; formed C3–H4; activation energy 19.3 ± 0.6 kcal/mol; ΔE -35.9 ± 0.6 kcal/mol

O/[C:1](F)=N\[C@@H:2]1[C@H]2C[C@H:3]21 → O[C@:1]1(F)N=[CH:2][C@H]2C[C@@H:3]21 ([1,3] shift of a group): broken C2–C3; formed C1–C3; activation energy 69.3 ± 0.6 kcal/mol; ΔE 30.7 ± 0.6 kcal/mol